Computed reactions, easiest found (gas phase, electronic energies; relative to the pair in contact; products in contact; closed-shell steps only)

Reactions of O=C(O)CCC(=O)F.[Br-]
1. O=C(Br)CCC([O-])(O)F; Ea = 55.2 ± 0.7 kcal/mol   energy change 46.1 ± 0.8 kcal/mol
2. O=C(O)CCBr.[C-]#[O+].[F-]; Ea = 75.3 ± 0.6 kcal/mol   energy change 55.4 ± 0.7 kcal/mol
3. O=C(F)CCBr.O=[C-]O; Ea = 81.7 ± 0.7 kcal/mol   energy change 76.0 ± 0.8 kcal/mol
4. C=C(O)F.O=C([O-])CBr; Ea = 92.0 ± 2.1 kcal/mol   energy change 44.8 ± 0.8 kcal/mol

Reactions of COc1ccc(CC(=O)F)cc1.[Br-]
1. CBr.O=C(F)Cc1ccc([O-])cc1; Ea = 30.8 ± 1.0 kcal/mol   energy change 22.0 ± 0.9 kcal/mol
2. COC1=C[C@@H]2O[C@H](F)C=C2C=C1.[Br-]; Ea = 96.5 ± 0.9 kcal/mol   energy change 50.3 ± 0.9 kcal/mol

Reactions of C=CCCC(=O)F.[Br-]
1. C=CC/C=C(/O)F.[Br-]; Ea = 42.7 ± 0.6 kcal/mol   energy change 14.6 ± 0.6 kcal/mol
2. C=C([O-])F.C=CCBr; Ea = 57.8 ± 0.6 kcal/mol   energy change 47.7 ± 0.7 kcal/mol
3. C=CCC([O-])(F)CBr; Ea = 84.4 ± 0.6 kcal/mol   energy change 38.4 ± 0.7 kcal/mol